Calculated reactions (electronic energies, gas phase; ±0.4 kcal/mol)

COC(=C=O)C(=O)CO
- COC1=C(O)OCC1=O: activation energy 37.5 kcal/mol
- COC1C(=O)COC1=O: activation energy 44.2 kcal/mol
- CO/C(C=O)=C1\OC1O: activation energy 45.6 kcal/mol
- C=O.COC1=C(O)C1=O: activation energy 55.4 kcal/mol  (loss of formaldehyde)
- COC(=C=O)/C(O)=C\O: activation energy 68.1 kcal/mol  ([1,3] hydrogen shift)
- C=O.O=C(C#CO)CO: activation energy 72.0 kcal/mol  (loss of formaldehyde)
- C=O.COC(=C=O)C=O: activation energy 104.2 kcal/mol  (loss of formaldehyde)